Loss of hydrogen sulfide, calculated (gas phase, electronic energies; products apart; closed-shell steps only; machine-learned potential)

reaction energy, barrier in kcal/mol
CC(C)(S)[Si]1(O)CC1>>C=C(C)[Si]1(O)CC1.S  21.2 ± 0.6  62.0 ± 0.6
CCO[C@](O)(S)[C@@H](N)O>>CCOC(=O)C(N)O.S  -1.5 ± 0.6  35.9 ± 0.6
C=C(C)C(S)/C(S)=N/O>>C=C(C)/C=C(/S)N=O.S  31.8 ± 0.7  72.3 ± 2.1
C=C=CC(C)(S)CO>>C#C/C=C(/C)CO.S  20.7 ± 0.6  59.8 ± 0.6
C/C(=C/C(C)(C)S)C(=O)S>>CC1=CC(C)(C)SC1=O.S  -11.2 ± 0.7  32.1 ± 0.7
OC1=C(SS)CNCC1>>O=C1CCNCC1=S.S  21.9 ± 0.6  35.9 ± 0.6
C=C1OCC(N)=C(CS)C1Br>>C=C1OCC(=N)C(=C)C1Br.S  22.9 ± 0.8  39.8 ± 0.8
FC(CS)CS>>C=C(F)CS.S  20.8 ± 0.4  79.7 ± 2.0
CN1C[C@H](F)[C@H]1S>>CN1C=C(F)C1.S  31.9 ± 0.5  53.6 ± 0.5
C=CC(C)(S)/C(N)=C/C>>C=C/C(C)=C(/N)C=C.S  15.7 ± 0.6  59.6 ± 2.1
CCC(CC)/C(S)=N/O>>CCC(=C=NO)CC.S  40.6 ± 0.6  84.9 ± 0.7
NN[C@H](NO)[C@@H](O)S>>NNC(C=O)NO.S  15.0 ± 0.6  53.8 ± 0.6